Calculated reactions (electronic energies, gas phase; ±3 kJ/mol)

product, barrier (kJ/mol)

**O=C(F)OC(Br)=C=CS**
O=C(F)/C(=C\S)C(=O)Br	154
Br.O=C(F)OC#CC=S	169
O=C(F)OC(S)C#CBr	173
O=C(F)O/C(Br)=C/C=S	180
O=C(F)O/C(Br)=C\C=S	189
O=C(O)F.S=CC#CBr	210
O=C(F)Br.O=C=C=CS	212